Calculated relative energies of isomers, eV (gas phase, electronic energies; best shapes found)

C=C=C([SiH3])NN/C=N/C  0.00
C#C/C([SiH3])=N\NCNC  0.16 ± 0.03
C=C=C([SiH3])NN/C=N\C  0.26 ± 0.03
C#C/C([SiH3])=N/NCNC  0.36 ± 0.03
C#CC1([SiH3])NNCN1C  0.36 ± 0.03
C=C=C([SiH3])N(C)CN=N  0.51 ± 0.03
C#CC([SiH3])(NC)NN=C  0.66 ± 0.03

O=C1C[C@@]2(S)CO[C@@H]1C2  0.00
CC1OCC(S)=CC1=O  0.05 ± 0.03
CC1OC=C(S)CC1=O  0.14 ± 0.03
CC1OCC(=S)CC1=O  0.15 ± 0.03
CC1=C(O)CC(=S)CO1  0.60 ± 0.03
C=CC(=O)CC(=S)CO  0.65 ± 0.03
C=C(S)COC(C)=C=O  1.75 ± 0.03
CC1=C([O-])CC(=[SH+])CO1  2.00 ± 0.09
CC1OC=C([S-])CC1=[OH+]  2.17 ± 0.09

CC#C/C(F)=C1/N=NN1  0.00
CC#CC(F)=C=NN=N  0.41 ± 0.03
C=C=C=C(F)C1N=NN1  0.43 ± 0.03
CC=C=C(F)C1=NN=N1  1.18 ± 0.03

N=CC=C=N[Si]1(O)CN(N)C1  0.00
C=NC[SiH](N)ON=C=CC=N  0.99 ± 0.03
N=CC=C=NO[SiH]1CN(N)C1  3.30 ± 0.03

CC(N)=C=CCF  0.00
CC1(F)NC12CC2  0.46 ± 0.02
CC(N)(F)C1=CC1  0.53 ± 0.02

C=NCC(F)C=N  0.00
C=NC/C(F)=C\N  0.12 ± 0.02
N=CC1(F)CNC1  0.21 ± 0.02
CN1CC1(F)C=N  0.50 ± 0.02

O=C(NOCS)C1=NC1  0.00
OC1(C2=NC2)NOCS1  0.11 ± 0.03
NOCSC(=O)C1=NC1  0.14 ± 0.03

C[C@@H](N)[C@@H](C)[SiH2]O  0.00
CCC(N)CO[SiH3]  0.85 ± 0.02
C[C@@H]([SiH3])[C@H](N)CO  1.85 ± 0.02
C[C@H](N)[C@@H]([SiH3])CO  1.85 ± 0.02

C=CN=C=N  0.00
C=C=NC=N  0.54 ± 0.02
C#C/N=C\N  0.65 ± 0.02

C=C1CN(CC)CN1C  0.00
C=NC(C)C/C(C)=N/C  0.01 ± 0.03
C=C(C)N(C)C/N=C/C  0.14 ± 0.03